[R]CCN=[N+]=[N-] ([1,4] hydrogen shift): calculated barriers against R (gas phase, electronic energies; closed-shell steps only; lowest routes found; machine-learned potential)

R = dimethylamino: CN(C)CCN=[N+]=[N-] → CN(C)C/C=N/N=N

| R | barrier (kcal/mol) | reaction energy (kcal/mol) |
|---|---|---|
| isopropyl | 58.5 ± 0.6 | 9.7 ± 0.6 |
| cyclobutyl | 58.6 ± 0.6 | 9.7 ± 0.6 |
| 2-oxopropyl | 58.6 ± 0.6 | 10.4 ± 0.6 |
| dimethylamino | 59.0 ± 0.6 | 10.9 ± 0.6 |
| propargyl | 59.2 ± 0.6 | 11.2 ± 0.6 |
| cyclopropyl | 59.2 ± 0.6 | 10.5 ± 0.6 |
| 2-hydroxyethyl | 59.3 ± 0.6 | 9.9 ± 0.6 |
| 4-methoxyphenyl | 59.5 ± 0.9 | 10.9 ± 0.9 |
| carbamoyl | 60.0 ± 0.6 | 11.8 ± 0.6 |
| cyanomethyl | 60.1 ± 0.6 | 12.4 ± 0.6 |
| chloromethyl | 60.2 ± 0.5 | 11.1 ± 0.5 |
| mercapto | 60.7 ± 0.4 | 10.7 ± 0.4 |
| difluoromethyl | 60.8 ± 0.6 | 12.0 ± 0.6 |
| bromo | 60.8 ± 0.4 | 11.8 ± 0.4 |
| dihydroxyboryl | 61.6 ± 0.6 | 9.1 ± 0.6 |